Calculated reactions, lowest barriers found (gas phase, no zero-point energy; relative to separate molecules; products in contact; from a machine-learned potential, ±2 kcal/mol)

CSO.NSN=S

| product | barrier (kcal/mol) | reaction energy (kcal/mol) | kind |
|---|---|---|---|
| C[S+]=O.NSN[S-] | 13.0 | 4.3 | hydrogen transfer between molecules |